Ring closure (ring of 4): 12 computed examples (gas phase, no zero-point energy; closed-shell steps only; from a machine-learned potential)

barrier, reaction energy in kcal/mol
C=C/C=C/OOC → COOC1C=CC1: 39.5 ± 0.3, +11.7 ± 0.3
C=C(F)C(/C=C/C)=C(/O)Cl → C/C=C/C1=C(F)CC1(O)Cl: 40.1 ± 0.7, +2.0 ± 0.7
C=C(F)C(/C=C/C)=C(/O)Cl → C=C(F)C1=C[C@@H](C)[C@]1(O)Cl: 43.7 ± 0.7, +3.3 ± 0.7
C=C(C)/C=C/CC#N → CC1=CC(CC#N)C1: 46.3 ± 0.6, +8.9 ± 0.6
C=C/C(=C\N)C(=C)CC → C=C(CC)C1=CCC1N: 50.0 ± 0.6, +9.1 ± 0.6
C=C(CCC)C(=N)Cl → CCCC1=C(Cl)NC1: 52.4 ± 0.6, +23.1 ± 0.6
C=NC1=C(CN)CC1 → NCC12CCC1=NC2: 54.4 ± 0.6, +28.0 ± 0.6
CO/C=C/c1ccc(C#N)cc1 → CO[C@@H]1C=C2C=CC(C#N)=C[C@H]21: 55.5 ± 0.8, +45.8 ± 0.8
C=Cc1cccs1 → C1=CC2CC=C2S1: 58.7 ± 0.5, +40.1 ± 0.5
[SiH3]/C=C/c1cccs1 → [SiH3][C@@H]1C=C2SC=C[C@H]21: 58.8 ± 0.6, +41.7 ± 0.6
C=Cc1ccc(C)cc1 → CC1=CC2CC=C2C=C1: 60.7 ± 0.4, +44.0 ± 0.4
C=CC(N)=O → NC1=CCO1: 60.8 ± 0.4, +39.0 ± 0.3